Lowest calculated barriers found (gas phase, electronic energies; products apart; closed-shell steps only; ±0.018 eV)

reaction, barrier, reaction energy (eV)
C=COCON>>CC1NOCO1,2.59,-0.72
C=COCON>>C=CON.C=O,3.10,+0.72